[1,3] hydrogen shift, calculated (gas phase, no zero-point energy; closed-shell steps only; from a machine-learned potential, ±0.6 kcal/mol)

barrier, reaction energy in kcal/mol
CC=C=C(NCC)C(Br)SC | C/C=[C-]\C([NH2+]CC)=C(/Br)SC | 62.6 | 46.1
N=C1OC(O)=C[SiH2]1 | Nc1oc(O)c[siH]1 | 73.7 | 25.3
CCC1CCC=C1C(N)=O | CCC1CCC=C1C(=N)O | 45.5 | 10.7
O=C1NCCNN1 | OC1=NCCNN1 | 49.4 | 14.7
CCN/C(N)=C(/N)SC | CC/N=C(\N)C(N)SC | 53.6 | -5.0
CC(=O)C1CCC=C1C=O | C/C(O)=C1\CCC=C1C=O | 73.0 | 3.0